Computed barriers and reaction energies (gas phase, no zero-point energy; products apart; closed-shell steps only; from a machine-learned potential)

c1ccc(C[C@@H]2C[CH2:1][C@H:2]([Br:3])C2)cc1>>[BrH:3].c1ccc(CC2C[CH:1]=[CH:2]C2)cc1
broken C1-H4, C2-Br3; formed Br3-H4
barrier 2.27 ± 0.04 eV   energy change 0.87 ± 0.04 eV

Br[C@H]1C[CH2:1][C@@H:2]([CH2:3]c2ccccc2)C1>>BrC(C[CH3:1])C/[CH:2]=[CH:3]/c1ccccc1
broken C1-C2, C3-H4; formed C1-H4
barrier 4.00 ± 0.10 eV   energy change 0.53 ± 0.04 eV

FC(F)(F)[O:3][C@H:2]1CC[C@@H](S)[CH2:1]1>>FC(F)(F)[OH:3].SC1CC[CH:2]=[CH:1]1
broken C1-H4, C2-O3; formed O3-H4
barrier 2.43 ± 0.03 eV   energy change 0.61 ± 0.03 eV

FC(F)(F)[O:3][C@@H:2]1C[C@H](S)C[CH2:1]1>>FC(F)(F)[OH:3].SC1C[CH:1]=[CH:2]C1
broken C1-H4, C2-O3; formed O3-H4
barrier 2.65 ± 0.03 eV   energy change 0.65 ± 0.03 eV

FC(F)(F)O[C@H]1C[CH2:1][C@@H:2]([SH:3])C1>>FC(F)(F)OC1C[CH:1]=[CH:2]C1.[SH2:3]
broken C1-H4, C2-S3; formed S3-H4
barrier 2.98 ± 0.03 eV   energy change 0.83 ± 0.03 eV

FC(F)(F)O[C@H]1C[CH2:1][C@@H:2]([SH:3])C1>>FC(F)(F)OC(C[CH3:1])C[CH:2]=[S:3]
broken C1-C2, S3-H4; formed C1-H4
barrier 3.28 ± 0.03 eV   energy change 0.63 ± 0.03 eV

FC(F)(F)O[C@H]1CC[C@@H:1]([SH:3])[CH2:2]1>>FC(F)(F)OC(CC[CH:1]=[S:3])[CH3:2]
broken C1-C2, S3-H4; formed C2-H4
barrier 3.45 ± 0.03 eV   energy change 0.56 ± 0.03 eV

CO[C@@H]1CC[C@@H:1]([O:3]C(C)=[O:4])[CH2:2]1>>CC(=[O:3])[OH:4].COC1CC[CH:1]=[CH:2]1
broken C1-O3, C2-H5; formed O4-H5
barrier 2.04 ± 0.02 eV   energy change 0.71 ± 0.02 eV

CO[C@@H]1C[CH2:1][C@@H:2]([O:3]C(C)=[O:4])C1>>CC(=[O:3])[OH:4].COC1C[CH:1]=[CH:2]C1
broken C1-H5, C2-O3; formed O4-H5
barrier 2.11 ± 0.02 eV   energy change 0.70 ± 0.02 eV

CC(=O)O[C@@H]1C[CH2:1][C@@H:2]([O:3]C)C1>>CC(=O)OC1C[CH:1]=[CH:2]C1.C[OH:3]
broken C1-H4, C2-O3; formed O3-H4
barrier 3.00 ± 0.02 eV   energy change 0.72 ± 0.02 eV